Isomers, calculated energies in kcal/mol (electronic energies, gas phase; best shapes found)

C1CC2COCCC2=N1  0.0
CC/N=C1\C=COCC1  12.0 ± 0.6
CCNC1=CCOC=C1  17.4 ± 0.6
C/C=N\C1=CCOCC1  19.5 ± 0.6
C=C/C(CC=O)=N/CC  21.3 ± 0.6

---

CCC1CN=C(C#N)S1  0.0
C=N/C(=C\CC)SC#N  25.1 ± 0.7
C=N/C(=C/CC)SC#N  25.7 ± 0.6
C/C=C/C/N=C/SC#N  26.6 ± 0.6
CCC1CN=C1SC#N  27.5 ± 0.6

---

CC(CO)CCC#N  0.0
CC(CO)CC=C=N  27.7 ± 0.6
CC1CC[C]NOC1  72.7 ± 0.6

---

N[C@@H]1NC[C@H](C(=O)C=O)S1  0.0
O=C[C@@H]1ON[C@@H]2NC[C@H]1S2  39.9 ± 0.7
NO[C@@H](C=O)[C@H]1CN=CS1  40.8 ± 0.7
O=C[C@@H]1ON=CNC[C@H]1S  41.2 ± 0.7
O=C[C@@H]1ONC=NC[C@H]1S  48.8 ± 0.7
O=[NH+][C@@H]1NC[C@H](/C=C\[O-])S1  78.8 ± 2.1

---

C=C=C(C)/N=C/C=N  0.0
C=C=C(C)/N=C\C=N  3.6 ± 0.6
CC#CCC1C=NN1  28.0 ± 0.6
C=C/C(C)=[N+]1/C=C[N-]1  39.9 ± 0.6
C=C=C(C)N1C=CN1  42.1 ± 0.6
C=C=C(C)[N+]1=CC[N-]1  55.6 ± 0.6

---

CC(C)(O)CCl  0.0
CCC(O)CCl  4.1 ± 0.4
CCC(Cl)CO  4.1 ± 0.4
CC(Cl)CCO  4.8 ± 0.4
CC(CO)CCl  6.1 ± 0.4